Computed reactant, transition state and product (gas phase, electronic energies; ±0.7 kcal/mol)

S=C[C@]12C[C@H]1C2 → C1=C2CC2CS1 ([1,3] shift of a group)

12
reactant, positions in Å
S -1.64 1.29 -2.04
C -1.33 0.86 -0.50
C -0.07 0.42 0.01
C 0.21 -0.20 1.36
C 0.29 -1.07 0.16
C 1.07 -0.18 -0.74
H -2.13 0.90 0.24
H 1.13 0.09 1.85
H -0.64 -0.34 2.02
H -0.39 -1.86 -0.12
H 2.07 0.09 -0.43
H 0.93 -0.30 -1.81

12
transition state, 36 kcal/mol above the reactant
S -1.04 1.51 -1.99
C -1.20 1.20 -0.36
C -0.63 0.20 0.37
C 0.14 -0.38 1.43
C 0.23 -1.06 0.05
C 0.97 -0.42 -0.93
H -1.88 1.83 0.22
H 1.02 0.13 1.81
H -0.37 -1.01 2.14
H -0.27 -2.01 -0.10
H 1.55 0.45 -0.68
H 0.96 -0.75 -1.95

12
product, 3 kcal/mol relative to the reactant
S -0.62 1.03 -1.79
C -1.24 1.15 -0.13
C -0.91 0.08 0.59
C 0.14 -0.47 1.46
C 0.05 -0.85 -0.03
C 0.71 -0.11 -1.18
H -1.70 2.07 0.20
H 0.90 0.21 1.81
H -0.10 -1.28 2.14
H -0.28 -1.87 -0.22
H 1.55 0.50 -0.86
H 1.02 -0.77 -1.99

Bond lengths, start to saddle to product (Å; atoms in order): C3–C6 1.49, 2.15, 2.40; S1–C6 3.35, 2.98, 1.86


C=C[C@H](S/C=C\[C@@H]1CO1)C(F)(F)F → FC(F)(F)/C=C/C[C@@H](C=S)[C@@H]1CO1 ([3,3] sigmatropic shift)

22
reactant, positions in Å
C -1.25 1.04 2.31
C -1.48 1.27 1.02
C -1.91 0.19 0.07
S -0.56 -0.24 -1.08
C 0.36 -1.25 0.01
C 1.70 -1.24 0.08
C -3.12 0.60 -0.74
F -4.12 0.98 0.06
F -2.85 1.63 -1.55
F -3.57 -0.40 -1.50
C 2.57 -0.31 -0.65
C 3.82 -0.78 -1.27
O 3.85 -0.07 -0.04
H -0.90 1.82 2.96
H -1.39 0.05 2.74
H -1.32 2.25 0.59
H -2.19 -0.71 0.62
H -0.21 -1.97 0.59
H 2.20 -1.97 0.70
H 2.10 0.57 -1.07
H 4.08 -1.84 -1.20
H 4.22 -0.25 -2.12

22
transition state, 27 kcal/mol above the reactant
C -0.37 0.33 1.73
C -1.05 0.76 0.60
C -1.84 -0.14 -0.13
S -0.33 -1.48 -1.09
C 0.53 -1.72 0.33
C 1.23 -0.69 0.96
C -2.62 0.39 -1.30
F -3.73 1.01 -0.87
F -1.93 1.28 -2.01
F -3.01 -0.58 -2.13
C 1.96 0.40 0.23
C 2.57 0.18 -1.07
O 3.36 0.16 0.11
H 0.21 1.05 2.30
H -0.79 -0.48 2.31
H -0.75 1.68 0.11
H -2.36 -0.93 0.39
H 0.32 -2.60 0.92
H 1.69 -0.93 1.91
H 1.73 1.42 0.52
H 2.44 -0.78 -1.55
H 2.74 1.02 -1.73

22
product, -2 kcal/mol relative to the reactant
C -0.39 -0.18 1.39
C -0.97 0.46 0.17
C -2.21 0.24 -0.28
S -0.19 -2.91 -0.16
C 1.05 -1.96 0.25
C 1.00 -0.76 1.16
C -2.76 0.91 -1.48
F -3.73 1.78 -1.16
F -1.83 1.60 -2.17
F -3.30 0.03 -2.33
C 1.98 0.32 0.73
C 2.44 0.47 -0.65
O 3.28 -0.11 0.35
H -0.32 0.57 2.18
H -1.06 -0.96 1.75
H -0.34 1.16 -0.38
H -2.88 -0.45 0.22
H 2.05 -2.18 -0.13
H 1.37 -1.13 2.13
H 1.97 1.20 1.36
H 2.09 -0.22 -1.41
H 2.76 1.45 -1.00

Bond lengths, start to saddle to product (Å; atoms in order): C3–S4 1.83, 2.23, 3.74; C1–C6 4.34, 2.04, 1.53


C[C@@]12CC[C@@H]([SiH2]1)N(O)C2 → CC1([SiH2]O)CCC=NC1

22
reactant, positions in Å
C -1.93 -1.20 0.65
C -0.65 -0.52 0.21
C 0.61 -1.09 0.90
C 1.83 -0.33 0.30
C 1.31 0.60 -0.80
Si -0.05 -0.47 -1.58
N 0.54 1.65 -0.09
O 0.02 2.54 -1.11
C -0.65 0.98 0.54
H -2.08 -1.09 1.73
H -2.80 -0.77 0.15
H -1.91 -2.27 0.43
H 0.54 -0.94 1.98
H 0.69 -2.16 0.72
H 2.56 -1.03 -0.12
H 2.34 0.26 1.06
H 2.10 1.08 -1.37
H -0.96 0.17 -2.55
H 0.42 -1.78 -2.08
H 0.42 3.37 -0.87
H -0.60 1.14 1.62
H -1.54 1.48 0.16

22
transition state, 26 kcal/mol above the reactant
C -1.96 -0.83 0.65
C -0.58 -0.32 0.26
C 0.57 -1.14 0.85
C 1.87 -0.43 0.42
C 1.54 0.64 -0.62
Si -0.08 -0.14 -1.57
N 0.73 1.72 -0.14
O -0.17 1.74 -1.64
C -0.31 1.12 0.72
H -2.10 -0.80 1.74
H -2.75 -0.23 0.20
H -2.10 -1.86 0.33
H 0.48 -1.19 1.94
H 0.53 -2.17 0.49
H 2.56 -1.12 -0.05
H 2.39 0.00 1.28
H 2.40 1.02 -1.16
H -1.26 -0.13 -2.49
H 0.60 -1.37 -2.10
H -1.05 2.16 -1.62
H 0.10 1.16 1.73
H -1.19 1.76 0.69

22
product, -67 kcal/mol relative to the reactant
C -1.90 -0.30 0.77
C -0.49 -0.05 0.21
C 0.48 -1.08 0.80
C 1.91 -0.80 0.33
C 2.22 0.67 0.34
Si -0.57 -0.17 -1.66
N 1.40 1.63 0.48
O -1.80 0.82 -2.11
C -0.02 1.34 0.65
H -1.87 -0.28 1.86
H -2.60 0.47 0.43
H -2.29 -1.27 0.45
H 0.44 -1.01 1.89
H 0.18 -2.10 0.54
H 2.07 -1.18 -0.68
H 2.63 -1.32 0.96
H 3.27 0.94 0.20
H -0.85 -1.58 -2.03
H 0.68 0.23 -2.33
H -1.87 1.06 -3.04
H -0.25 1.47 1.71
H -0.57 2.11 0.12

Bond lengths, start to saddle to product (Å; atoms in order): C5–Si6 1.90, 2.04, 3.53; N7–O8 1.45, 1.74, 4.21; Si6–O8 3.04, 1.88, 1.65